Calculated relative energies of isomers, kcal/mol (gas phase, no zero-point energy; best shapes found; from a machine-learned potential, ±0.8 kcal/mol)

N#CC(O)Cc1ccc(F)cc1 < N#C[C@H]1CC2=CC=C(F)C[C@H]2O1 < N#C[C@H]1C[C@@]2(C=CC(F)=CC2)O1
0.0, 25.3, 42.2

CC(C=O)C(=O)C[N+](=O)[O-] < CO/C=C/C(=O)C[N+](=O)[O-] < CO/C=C/C(=O)CON=O < CO[C@H]1ON2CC(=O)[C@H]1O2 < C=[N+]([O-])OC(=O)/C=C/OC < C=[N+]([O-])OC(C=C=O)OC
0.0, 11.3, 12.7, 16.2, 23.2, 38.9

CP1[C@H](CF)C[C@@H]1Br < CP1[C@H](CF)[C@H]1CBr < CPC(/C=C/Br)CF
0.0, 2.2, 8.1

C[C@H](O)C[C@](O)(C#N)B(O)O < N#CC(O)(CCCO)B(O)O < OCCCC(O)=C=NB(O)O < N=C1OC1(CCCO)B(O)O < OC[C@H]1C[C@@](O)(B(O)O)[C]N1
0.0, 6.0, 20.2, 28.4, 40.2